Computed reactions and their energies (electronic energies, gas phase; reactants and products apart; closed-shell steps only; from a machine-learned potential)

reaction, reaction energy (kJ/mol)
C[SiH2]OC1=CON1 -> C[SiH2]OC(=N)C=O | -302 ± 2
C[SiH2]OC1=CON1 -> C[SiH2]OC1[C]ON1 | 151 ± 2
NC(F)(N=O)P1OO1.[OH+]=C1[BH-]2OC21 -> NC(F)(N=O)P1(=O)O[BH-]2[O+]3C1C23O | -542 ± 4
NC(F)(N=O)P1OO1.[OH+]=C1[BH-]2OC21 -> O=N[C@@](F)(N[C@@H]1OB[C@H]1O)P1OO1 | -147 ± 4
N=C1OC(N)C(O)=C1Cl -> N=C/C(O)=C(/Cl)C(=N)O | 43 ± 3
N=C1OC(N)C(O)=C1Cl -> N=C/C(O)=C(/Cl)C(N)=O | -38 ± 3
N=C1OC(N)C(O)=C1Cl -> N=C=C(Cl)C(O)C(N)=O | 49 ± 3
N=C1OC(N)C(O)=C1Cl -> N#C/C(Cl)=C(/O)C(N)O | 30 ± 3
N=C1OC(N)C(O)=C1Cl -> NC1=C(Cl)C(=O)C(N)O1 | -33 ± 3
N=C1OC(N)C(O)=C1Cl -> N=COC(=N)/C(Cl)=C/O | 61 ± 3
C/C=C(S)/C(=C\C)CBr -> C=C/C(CBr)=C(/S)CC | 2 ± 3
C/C=C(S)/C(=C\C)CBr -> C[C@@H]1C(CBr)=C(S)[C@@H]1C | 18 ± 3
C/C=C(S)/C(=C\C)CBr -> C/C=C(/CBr)C(=S)CC | -4 ± 3
C/C=C(S)/C(=C\C)CBr -> C=CC(=C=CC)CBr.S | 139 ± 3
NC(=C=S)OCCCl -> NC(=C\[S-])/[O+]=C/CCl | 51 ± 9
NC(=C=S)OCCCl -> C=CCl.NC(=O)C=S | -82 ± 2
NC(=C=S)OCCCl -> N=C(C=S)OCCCl | -98 ± 2
NC(=C=S)OCCCl -> NC(=O)C(=S)CCCl | -209 ± 2
NC(=C=S)OCCCl -> N=C=C=S.OCCCl | 105 ± 9
N/N=C/NO.NCS/C=C\O -> NCSC(C=O)N(N)CNO | -40 ± 3
N/N=C/NO.NCS/C=C\O -> N=N[C@@H](NO)[C@@H](CO)SCN | -36 ± 3
CPC1(F)C=C(Cl)S1 -> CP/C(F)=C\C(=S)Cl | -32 ± 2
CPC1(F)C=C(Cl)S1 -> CP/C(F)=C/C(=S)Cl | -24 ± 2
CPC1(F)C=C(Cl)S1 -> C=P.FC1=CC(Cl)S1 | 129 ± 2
CPC1(F)C=C(Cl)S1 -> C/P=C1/C=C(Cl)S1.F | 24 ± 2
CPC1(F)C=C(Cl)S1 -> C/P=C1\C=C(Cl)S1.F | 29 ± 2
CCC[C@@H](CC)[C@H](C)OC -> C=O.CCCC(CC)CC | 47 ± 2
NC1CCC=CO1 -> N=CCCCC=O | 25 ± 2
NC1CCC=CO1 -> C=CC=O.C=CN | 131 ± 2
NC1CCC=CO1 -> N=CCC/C=C\O | 38 ± 2
NC1CCC=CO1 -> N[C@@H]1CC[C@@H]1C=O | 62 ± 2
NC1CCC=CO1 -> N/C=C/C/C=C\O | 65 ± 2
NC1CCC=CO1 -> N/C=C/CCC=O | 36 ± 2
NC1CCC=CO1 -> C1=COC=CC1.N | 81 ± 2
NC1CCC=CO1 -> CC/C=C\OC=N | 56 ± 2
C=C1CCCN1 -> C=CCC(C)=N | 32 ± 2
C=C1CCCN1 -> C=C1[CH-]CC[NH2+]1 | 237 ± 2
C=C1CCCN1 -> C[C@@]12C[C@@H]1CN2 | 138 ± 2
C=C1CCCN1 -> CC1=[NH+][CH-]CC1 | 136 ± 2
C=C1CCCN1 -> C=C.N=C1CC1 | 236 ± 2
C=C1CCCN1 -> C=C1CCC=N1.[H][H] | 117 ± 2
C=C1CCCN1 -> C=NC(=C)CC | 63 ± 2
F/C(Br)=C\C=S.N=CNC#CO -> N=CNC(=C=O)C(S)/C=C(\F)Br | -206 ± 4
F/C(Br)=C\C=S.N=CNC#CO -> N=C[NH+]=C=C(O)C(F)(Br)/C=C\[S-] | 27 ± 9
F/C(Br)=C\C=S.N=CNC#CO -> N=CNC(=C=O)[C@@H](C=S)[C@H](F)Br | -224 ± 4
NO[C@@H]1O[C@H]1S.O=C=CC(P)Cl -> O/C(=C/[C@H](P)Cl)NO[C@@H]1O[C@H]1S | -89 ± 4
NO[C@@H]1O[C@H]1S.O=C=CC(P)Cl -> O=C(C[C@H](P)Cl)NO[C@@H]1O[C@H]1S | -151 ± 4